Lowest calculated barriers found (gas phase, no zero-point energy; products apart; closed-shell steps only)

**CC(C)C1=CC(C)(S)CN1[SiH3]**
* CC(C)[C@]12C[C@](C)(CN1[SiH3])S2, barrier 156 ± 3 kJ/mol, reaction energy 33 ± 3 kJ/mol
* CC(C)[C@H]1[C@@H]2S[C@]2(C)CN1[SiH3], barrier 249 ± 3 kJ/mol, reaction energy 0 ± 3 kJ/mol
* CC(C)C1=[N+]([SiH3])[CH-]C(C)(S)C1, barrier 250 ± 3 kJ/mol, reaction energy 139 ± 3 kJ/mol
* CC(C)=C=CC(C)(S)CN[SiH3], barrier 444 ± 3 kJ/mol, reaction energy 112 ± 3 kJ/mol

**C/C=C(/CC)N(C)C=O**
* CC/C(=N\C)C(C)C=O, barrier 207 ± 3 kJ/mol, reaction energy 43 ± 3 kJ/mol
* C=C[C@]1(CC)[C@H](O)N1C, barrier 258 ± 3 kJ/mol, reaction energy 141 ± 3 kJ/mol
* C/N=C\O.CC=C=CC, barrier 350 ± 3 kJ/mol, reaction energy 199 ± 3 kJ/mol
* CCC1=CCC(O)N1C, barrier 360 ± 3 kJ/mol, reaction energy 18 ± 3 kJ/mol
* C/C=C1/CCC(O)N1C, barrier 366 ± 3 kJ/mol, reaction energy 23 ± 3 kJ/mol
* C.C=C/C(CC)=N\C=O, barrier 370 ± 3 kJ/mol, reaction energy 82 ± 3 kJ/mol

**C[C@]1(F)O[C@@H]1S**
* CC(O)(F)C=S, barrier 165 ± 2 kJ/mol, reaction energy -63 ± 2 kJ/mol
* CC(F)OC=S, barrier 270 ± 2 kJ/mol, reaction energy -59 ± 2 kJ/mol

**CBC(C)(F)F**
* CC(C)(F)BF, barrier 55 ± 2 kJ/mol, reaction energy -156 ± 2 kJ/mol
* BC.C=C(F)F, barrier 179 ± 2 kJ/mol, reaction energy 154 ± 2 kJ/mol

**CO[C@H](O[C@@H](C)ON)C(C)=O**
* CC(=O)ON.CO/C=C(\C)O, barrier 253 ± 3 kJ/mol, reaction energy 26 ± 3 kJ/mol

**O=C1SCPC1=S**
* O=C1SCP2SC12, barrier 154 ± 9 kJ/mol, reaction energy -103 ± 2 kJ/mol
* O=C1SCP=C1S, barrier 160 ± 2 kJ/mol, reaction energy -49 ± 2 kJ/mol
* [O+]#C/C([S-])=P\CS, barrier 207 ± 2 kJ/mol, reaction energy 121 ± 9 kJ/mol
* O=CC(=S)PC=S, barrier 284 ± 2 kJ/mol, reaction energy 109 ± 2 kJ/mol